Calculated relative energies of isomers, kJ/mol (gas phase, electronic energies; best shapes found; ±3 kJ/mol)

isomer,energy
CCC1(O)C=C(N)OCN1,0
CCC1(O)NCO/C1=C/N,49
CCC(O)(C#CN)NCO,169
CCC(O)(C#C[NH-])[NH2+]CO,264

---

isomer,energy
CC[C@@H]1N=CCN[C@]1(C)CC,0
CC/C=N/CC/N=C(/C)CC,35
CC/C=N/CC/N=C(\C)CC,42
C=N[C@@H](CC)[C@@](C)(CC)N=C,92

---

isomer,energy
N#C[C@@]1(C=O)P[SiH2][C@H]1N,0
N#CC(=C=O)C(N)[SiH2]P,14
N#CC(C=O)(CN)P=[SiH2],52
N=C1P2[SiH2][C@@H](N)[C@@]12C=O,53
NC1[SiH2]PN=C=C1C=O,68
N#C[C@@]12P[SiH2][C@H]1N[C@@H]2O,171

---

isomer,energy
C=C(O)N(C)/C(C=O)=C\C,0
C=C(O)N(C)C1=COC1C,103
C=C([O-])/[N+](C)=C1\COC1C,136
C[C@@H]1O[C@H]2CC(O)=[N+](C)[C-]12,178

---

isomer,energy
CC1(Br)CBN1,0
BNCC(=C)Br,41
BNC1(Br)CC1,71
BrC12C[BH2-][NH+]1C2,189

---

isomer,energy
O=c1[nH]c(O)c(F)o1,0
Oc1nc(O)c(F)o1,26
O=C=N/C(O)=C(\O)F,26
[O-]c1[nH+]c(O)oc1F,119

---

isomer,energy
C=NC(=O)CCC(C)=N,0
C=NC1CCC(C)=NO1,145
CC1=CCC2NCN1O2,151
C=C1CCC2NCN1O2,168
C=NC1CCC(=C)NO1,206

---

isomer,energy
CC1(CO)COC=N1,0
CC1(O)CN=COC1,4
CC(C=O)COC=N,33
C/C(=C\OC=N)CO,81
C=C(CO)COC=N,84
CC1(COC=N)CO1,112

---

isomer,energy
C=C(C)C1(CF)CNCO1,0
C=NCC/C(C)=C(\O)CF,21
C=NCC/C(C)=C(/O)CF,28
C=NCC(O)(CF)C(=C)C,35

---

isomer,energy
O=C1[C@@H]2SCSP1S[C@@H]2S,0
S[C@@]12O[C@H]3[C@@H]1SCSP3S2,92
O[C@@]12PSCS[C@@H]1C(=S)S2,101
O=C1PSCSC1C(=S)S,109
O=C(C=C(S)S)PSC=S,150